Partners for CC(=O)/C=C/NC(C)=O: lowest computed barriers found (gas phase, no zero-point energy; relative to separate molecules; ±0.8 kcal/mol)

- ozone → CC(=O)N[C@@H]1OOO[C@H]1C(C)=O (barrier 3.9 kcal/mol, reaction energy -49.1 kcal/mol)
- hydrogen cyanide → CC(=O)NC1C=C(C)OC=N1 (barrier 26.6 kcal/mol, reaction energy -12.1 kcal/mol)
- phosphaethene → CPC(/C=N/C(C)=O)C(C)=O (barrier 19.3 kcal/mol, reaction energy -20.3 kcal/mol)
- vinyl alcohol → CC(=O)/N=C/C(CCO)C(C)=O (barrier 43.9 kcal/mol, reaction energy -8.3 kcal/mol)
- phosphine → CC(=O)NC(P)/C=C(/C)O (barrier 30.3 kcal/mol, reaction energy -12.9 kcal/mol)
- N,N-dimethylvinylamine → C=CN(C)CC(/C=C(/C)O)NC(C)=O (barrier 46.1 kcal/mol, reaction energy -16.1 kcal/mol)